Easiest reactions found, calculated (gas phase, no zero-point energy; products apart; closed-shell steps only; from a machine-learned potential)

product, reaction energy, barrier (kcal/mol)

From CP(C)C1CC(=O)N1
C=CP(C)C.N=C=O	10.0 ± 0.6	43.9 ± 0.6
C=C([O-])/[NH+]=C/P(C)C	32.0 ± 0.6	53.1 ± 0.6
CP(C)C1CC(O)=N1	14.4 ± 0.6	62.1 ± 0.6
C=C=O.CP(C)C=N	35.0 ± 0.6	63.2 ± 0.6
CP1C[C@]2(O)C[C@H]1N2	17.9 ± 0.6	81.8 ± 0.6
CP(C)C(N)C=C=O	15.7 ± 0.6	81.8 ± 0.6
CP(C)C1C=C(O)N1	30.5 ± 0.6	86.9 ± 0.6
CP(C)C1CN1C=O	21.1 ± 0.6	94.5 ± 2.1

---

From O=C1N[C@H](F)[C@H]1Cc1ccccc1
N=CF.O=C=CCc1ccccc1	35.4 ± 0.9	55.5 ± 0.9
F.O=C1N=CC1Cc1ccccc1	29.3 ± 0.9	62.4 ± 0.9
O=C=NC(F)CCc1ccccc1	-5.5 ± 0.9	105.9 ± 0.9
O=C(CCc1ccccc1)/N=C\F	5.4 ± 0.9	120.8 ± 0.9

---

From C=C=C(OC)OC(=C)C
COC#CCCC(C)=O	-13.3 ± 0.4	30.7 ± 0.4
C=C=C.C=CC(=O)OC	-14.7 ± 0.4	48.0 ± 0.4
C=C(C)OC#CC.C=O	18.3 ± 0.4	53.4 ± 0.4
C=C(C)OC(=O)C(=C)C	-55.9 ± 0.4	57.4 ± 0.4
C#CC.C=C=C(O)OC	27.9 ± 0.4	76.1 ± 0.4

---

From C/C=N/OC(=S)Cl
CC#N.O=C(S)Cl	-42.7 ± 0.5	21.4 ± 0.5

---

From CN[C@]1(S)CS[C@H]1C
C[NH2+][C@]1([S-])CS[C@H]1C	13.4 ± 0.6	29.9 ± 0.6
CNC(=S)C(C)SC	-18.9 ± 0.6	61.1 ± 0.6
CCSCC(=S)NC	-19.8 ± 0.6	63.3 ± 0.6

---

From O=CC12O[S+]1[C-]2C(F)Cl
O=CC(=O)C(=S)C(F)Cl	-17.9 ± 0.6	25.7 ± 2.1
O=CC(=O)/C(=C/F)SCl	-17.2 ± 0.6	39.2 ± 0.6
O/C=C1/OS/C1=C(\F)Cl	15.4 ± 0.6	43.9 ± 0.6
O=CC1(Cl)OS/C1=C/F	10.3 ± 0.6	50.8 ± 0.6
O=C=C(O)C(=S)C(F)Cl	-16.3 ± 0.6	55.8 ± 1.2
Cl.O=[C-]C12O[S+]1/C2=C/F	37.5 ± 0.7	64.6 ± 0.7

---

From CCO/C(=C/O)C(C)=O
CCO/C(C=O)=C(\C)O	0.9 ± 0.4	6.5 ± 0.4
C=C.CC(=O)C(=O)CO	18.5 ± 0.4	52.4 ± 0.4
C.CCOC(=C=O)C=O	33.2 ± 0.4	67.9 ± 0.4
C=C(O)/C(=C\O)OCC	17.5 ± 0.4	69.8 ± 0.4

---

From C=C[C@H](C)S[C@H](N)O
C=CC(C)S.NC=O	-2.2 ± 0.6	32.4 ± 0.6
C=CC(C)S.N=CO	8.6 ± 0.6	47.1 ± 0.6
C=CC(C)SC=N.O	9.4 ± 0.6	50.9 ± 0.6
C[C@H]1O[C@@H](N)S[C@H]1C	-15.1 ± 0.6	54.4 ± 0.6
C/C=C\CO.NC=S	11.4 ± 0.6	60.1 ± 0.6

---

From C=C(C)OC(C)(C)[SiH2]C
C=C(C)[SiH2]C.CC(C)=O	-1.0 ± 0.6	38.7 ± 0.6
CC(=O)C[SiH2]C(C)(C)C	-22.9 ± 0.6	54.2 ± 0.6
C=C(C)O.C=C(C)[SiH2]C	10.0 ± 0.6	57.3 ± 0.6
C[SiH2]C(C)(C)CC(C)=O	-21.8 ± 0.6	62.4 ± 2.1
CC1(C)C[SiH2]C(C)(C)O1	-15.1 ± 0.6	76.6 ± 0.6
C=C=C.C[SiH2]C(C)(C)O	31.1 ± 0.6	82.5 ± 0.6

---

From CC(=O)N[C@H]1NC(=O)[C@@H]1S(C)(=O)=O
CC(=O)N/C=C/S(C)(=O)=O.N=C=O	9.1 ± 0.9	40.4 ± 0.9
CC(=O)N[C@H]1N=C(O)[C@@H]1S(C)(=O)=O	15.0 ± 0.9	65.6 ± 0.9
CC(=O)[NH2+][C@H]1N=C([O-])[C@@H]1S(C)(=O)=O	50.6 ± 0.9	67.6 ± 0.9

---

From CCC1CCOCSC1
C=[O+]CCC(CC)C[S-]	68.1 ± 2.1	71.5 ± 2.1
C=C(CC)CCOCS	15.2 ± 0.6	75.0 ± 0.7
C=CC(CC)CSCO	9.6 ± 0.6	77.1 ± 0.6

---

From O=C1CC(CO)N1
C=CCO.N=C=O	12.8 ± 0.5	48.0 ± 0.5
NC1COC(=O)C1	-14.8 ± 0.5	53.6 ± 0.5
C=C([O-])/[NH+]=C/CO	34.2 ± 0.5	57.0 ± 0.5
O[C@]12C[C@H](CO1)N2	23.5 ± 0.5	61.9 ± 0.5
OCC1CC(O)=N1	14.4 ± 0.5	63.2 ± 0.5
C=C=O.N=CCO	33.0 ± 0.5	67.2 ± 0.5
O=C1CCC(O)N1	-24.2 ± 0.5	73.8 ± 0.5
O=C1CC(O)CN1	-18.8 ± 0.5	75.3 ± 0.5
CC1COC(=O)N1	-23.7 ± 0.5	77.6 ± 0.5
C=C1CC(=O)N1.O	10.6 ± 0.5	79.4 ± 0.5
OCC1C=C(O)N1	30.9 ± 0.5	90.6 ± 0.5
CC(CO)N=C=O	-9.0 ± 0.5	100.6 ± 0.5